Calculated reactions, lowest barriers found (electronic energies, gas phase; products apart)

CCC(O)(CC)SCF

| product | reaction energy (kcal/mol) | barrier (kcal/mol) | kind |
|---|---|---|---|
| CCC(=O)CC.FCS | +10 ± 1 | 47 ± 1 |  |
| CCC(O)CC.FC=S | +21 ± 1 | 71 ± 2 |  |
| C/C=C(\CC)SCF.O | +14 ± 1 | 72 ± 1 | loss of water |
| CC.CCC(=O)SCF | +4 ± 1 | 86 ± 1 | loss of ethane |
| CCC(CC)(CF)SO | +11 ± 1 | 87 ± 1 |  |

---

COC(=C=N)C[SiH3]

| product | reaction energy (kcal/mol) | barrier (kcal/mol) | kind |
|---|---|---|---|
| C=C(OC)C(=N)[SiH3] | -14 ± 1 | 46 ± 1 | [1,3] shift of a group |
| C=C=C=N.CO[SiH3] | +5 ± 1 | 46 ± 1 |  |
| C=O.NC#CC[SiH3] | +16 ± 1 | 54 ± 1 | loss of formaldehyde |
| C=C(C#N)OC.[SiH4] | -1 ± 1 | 55 ± 1 |  |
| COC1(C[SiH3])C=N1 | +8 ± 1 | 62 ± 1 |  |